Computed reactions, easiest found (gas phase, no zero-point energy; products apart; machine-learned potential, ±0.3 kcal/mol)

# C=COC1(C)C=C1
* CC1=CC1CC=O, barrier 27.7 kcal/mol, energy change -16.5 kcal/mol
* C=C=O.CC1=CC1, barrier 41.9 kcal/mol, energy change 6.3 kcal/mol
* C=C1C=C1.CC=O, barrier 47.5 kcal/mol, energy change 13.7 kcal/mol